[R]C[Si](C)(C)Cl with hydrogen fluoride: computed barriers for 7 substituents R (electronic energies, gas phase; reactants and products apart; lowest routes found; ±0.5 kcal/mol)

R = 4-chlorophenyl: C[Si](C)(Cl)Cc1ccc(Cl)cc1.F → C.C[Si](F)(Cl)Cc1ccc(Cl)cc1

barrier, reaction energy (kcal/mol)
R = hydroxy, 34, -35
R = amino, 36, -36
R = H, 36, -36
R = fluoro, 39, -35
R = 4-chlorophenyl, 42, -35
R = methylthio, 43, -35
R = propargyl, 43, -36